Computed reactions, easiest found (electronic energies, gas phase; reactants and products apart; closed-shell steps only; machine-learned potential, ±0.6 kcal/mol)

product, barrier, reaction energy (kcal/mol)

# CCOC1=CC1.CO[SiH2]CCl
CCCCl.CO[SiH2]OC1=CC1	79	-36

# CS/C(C)=C(\O)CF
C.CC(=S)C(=O)CF	63	11

# C/C=C\N=C(/C)N(C)O
C=C/C=N\C(C)N(C)O	46	11
C=N/C(C)=N/C=C\C.O	66	-17